Easiest reactions found, calculated (gas phase, no zero-point energy; ±0.4 kcal/mol)

product, barrier, reaction energy (kcal/mol)

**C/C=C1/CCC(=O)C1=O**
C=CC1=C(O)C(=O)CC1	28.8	-8.2
CC=C=CCC(=O)C=O	80.6	33.0
C=CC(=C=O)CCC=O	85.5	19.7